Isomers, calculated energies in kJ/mol (electronic energies, gas phase; best shapes found; machine-learned potential, ±3 kJ/mol)

isomer,energy
O=C1CC(CCF)=C1Br,0
C=C(CCF)C(Br)=C=O,25
C=C1C[C@@H](F)[C@@]1(Br)C=O,38
C=C1[C@@H](CF)[C@]1(Br)C=O,94
O=CC1(Br)C=C1CCF,115

---

isomer,energy
C=N[C@@]1(C)CC[C@H](C)CO1,0
CNC1(C)CC=C(C)CO1,11
C=N/C(C)=C\CC(C)CO,70
C=CCCC(C)(N=C)OC,109

---

isomer,energy
N=C1COC=C1C[SiH2]F,0
FC1OCC2=C1C[SiH2]N2,86
F[C@@H]1OCC2=N[SiH2]C[C@@H]21,87
FC12COC=C1C[SiH2]N2,93
N=C1COC(F)/C1=C/[SiH3],220

---

isomer,energy
CC(=N)CCNN,0
C=C(N)CCNN,7
CC1(N)CCN1N,18
C=C([NH3+])[CH-]CNN,238

---

isomer,energy
CC1=NC(O)(Br)C=C1,0
CC1=NC(Br)C(O)=C1,2
CC1=NC(Br)=C(O)C1,11
CC1=CC(O)C(Br)=N1,39
CC1=NC(Br)=CC1O,43
CC1=N[C@@]2(Br)O[C@H]2C1,77

---

isomer,energy
CC(O)(/C=N\O)OCC(N)=O,0
CC(=O)OCC(N)(O)/C=N\O,5
C[C@@]1(O)OC[C@](N)(O)[C@@H]1N=O,93
C=C(O)OCC(N)(O)/C=N/O,96
CC(=O)[C@@H](N=O)[C@@](N)(O)CO,103